Computed reactions, easiest found (electronic energies, gas phase; products apart)

**CS/C(CO)=N\O**

| product | barrier (kJ/mol) | reaction energy (kJ/mol) |
|---|---|---|
| CS.[O-][N+]#CCO | 198 ± 2 | +145 ± 2 |
| C=O.CS[C]NO | 202 ± 2 | +210 ± 2 |
| CS/C(=C\O)NO | 256 ± 2 | +37 ± 2 |
| C.O=NC(=S)CO | 303 ± 2 | +151 ± 9 |
| C=O.CS.[C-]#[N+]O | 322 ± 2 | +287 ± 2 |